Loss of ethanol: 6 computed examples (gas phase, electronic energies; products apart; closed-shell steps only)

barrier, reaction energy in kcal/mol
C#C/C(COCC)=N/N → C#CC(=C)N=N.CCO: 43.7 ± 0.6, 20.7 ± 0.6
CCOC(=O)C(S)(CC)CN → CCC1(S)CNC1=O.CCO: 62.0 ± 0.8, 24.4 ± 0.8
CCONCF → CCO.N=CF: 63.6 ± 0.4, -23.8 ± 0.4
C[C@@H](O)[C@@](O)(F)OCN=S → CCO.O=C(F)OCN=S: 94.8 ± 2.1, 8.0 ± 2.1
C/C(S)=C(/O)C(C)O → CC(S)=C=O.CCO: 107.2 ± 0.6, 24.2 ± 0.6
CN=C=C(N)C(C)O → CCO.CN=C=C=N: 124.7 ± 0.6, 41.2 ± 0.6